Lowest calculated barriers found (gas phase, no zero-point energy; products apart; ±0.6 kcal/mol)

From C=CC(NC)C(C)(C)C

| product | barrier (kcal/mol) | reaction energy (kcal/mol) | kind |
|---|---|---|---|
| C/C=C/C(C)(C)C.C=N | 54 | 13 |  |
| C/C=C/NC.C=C(C)C | 58 | 18 |  |
| C/C=C\C(C)(C)C.C=N | 61 | 18 |  |
| C=[C-]C([NH2+]C)C(C)(C)C | 67 | 65 | [1,3] hydrogen shift |
| C=NC(CC)C(C)(C)C | 69 | -7 |  |